Computed reactions and their energies (gas phase, no zero-point energy; reactants and products apart; closed-shell steps only; ±2 kJ/mol)

product, reaction energy (kJ/mol)

# CCCN(CN)C(C)OC
C=N.CCCNC(C)OC	77


# C/N=N/OOC
CON(C)N=O	-88  ([1,3] shift of a group)
C=O.CNN=O	-184  (loss of formaldehyde)


# CON([SiH3])C(C)N
CO[SiH2]NC(C)N	-319
C/C(N)=N/[SiH3].CO	-139  (loss of methanol)
CC=N.CON[SiH3]	82


# N#COCCl.O=C1OC1(O)Br
N#CO[C@@H](Cl)[C@@](O)(Br)C(=O)O	-212


# CC(=N\S)/C(=N/O)C(C)N
CC(=[NH+]\[S-])/C(=N/O)C(C)N	3  ([1,2] hydrogen shift)
C=C(N=[SH2])/C(=N/O)C(C)N	235  ([1,4] hydrogen shift)
CC(=C=N[O-])N=[SH+].CCN	162


# CC(=N)CCC(C)[SiH3]
C[C@@H]1CC[C@@H](C)[SiH2]N1	-134
C/C(N)=C\CC(C)[SiH3]	14  ([1,3] hydrogen shift)
C.CC([SiH3])CCC#N	13  (loss of methane)
CC#N.CCC(C)[SiH3]	23
C[SiH2]CCCC(C)=N	-46